Loss of hydrogen cyanide, calculated (gas phase, no zero-point energy; closed-shell steps only; ±2 kJ/mol)

(barrier; kJ/mol)
C=NNC(=C)CNC → C#N.CNCC(C)=N: 166
C#CC(=C)/C=C/C(N=C)OC → C#CC(=C)C/C=C/OC.C#N: 196
CCC[C@H](C)[C@@](C)(O)C#N → C#N.CCCC(C)C(C)=O: 266
CC(C)=CC(P)C=N → C#N.CC(C)=CCP: 410
CC(C)=CC(P)C=N → C#N.CC(C)/C=C\P: 209
CNC(C=N)CN(C)C → C#N.CNCCN(C)C: 429
CNCC(C=N)C(C)=N → C#N.CNCCC(C)=N: 411
C=NC1(C)C(=C)P1ON → C#N.CC1=C(C)P1ON: 182
CC(C)=CC(P)C=N → C#N.CC(C)/C=C/P: 191
C=NC/N=C/SN → C#N.C=NCSN: 210
C=NNC(=C)CNC → C#N.C=C(N)CNC: 278
C#CC(C)N=C → C#N.C=C=CC: 175